Isomers, calculated energies in kcal/mol (electronic energies, gas phase; best shapes found; machine-learned potential, ±0.7 kcal/mol)

CBC1=CC=C(N)CCC1=N < C[B-]1=C2C=C[C@@H](N)C[C@H]2C1=[NH2+] < CB1C2=CC=C(N)CCC12N < C[B-]1=C2C=CC([NH3+])=CCC12N
0.0, 15.6, 27.3, 73.0

CCC1=C(S)CCC(F)=N1 < CCC1N=C(F)CCC1=S < CCC1=NC(F)CC=C1S < CCC1=NC(F)=CCC1S
0.0, 1.4, 5.2, 5.5